Calculated reactions, lowest barriers found (gas phase, electronic energies; relative to separate molecules; products in contact; closed-shell steps only; machine-learned potential, ±0.8 kcal/mol)

Start: C=CC(=C=C=C=N)C(C)(N)Cl
→ C=CC(=C=C=C=N)C(C)=[NH2+].[Cl-]: barrier 17 kcal/mol; energy change 5 kcal/mol
→ CC(N)(Cl)C1=CCC(=N)C#C1: barrier 39 kcal/mol; energy change 9 kcal/mol

---

Start: C=C(O)NCN.FC#CC1NN1
→ NCN[C@@H](O)CN1N[C@@H]1C#CF: barrier 89 kcal/mol; energy change -15 kcal/mol